Computed reactant, transition state and product (electronic energies, gas phase; machine-learned potential, ±3 kJ/mol)

C[C@H]1C[C@@H]1/C=N/N=S → C[C@H]1C[C@@H]1/C=N/S#N ([1,2] shift of a group)

Start (Å)
C -0.236 -1.384 1.897
C 0.493 -0.608 0.837
C 0.749 -1.215 -0.495
C -0.295 -0.116 -0.366
C 0.035 1.188 -0.908
N -0.866 1.948 -1.431
N -0.260 3.132 -1.862
S -1.248 4.143 -2.565
H 0.460 -1.984 2.482
H -0.767 -0.718 2.576
H -0.963 -2.057 1.445
H 1.248 0.080 1.193
H 0.365 -2.208 -0.680
H 1.660 -0.968 -1.018
H -1.336 -0.400 -0.427
H 1.071 1.529 -0.869

Saddle point (Å), 138 kJ/mol above the start
C 0.778 -1.738 1.564
C 0.461 -0.981 0.305
C -0.855 -1.178 -0.376
C -0.573 0.117 0.352
C -0.344 1.334 -0.459
N -0.683 2.490 -0.119
N 0.413 3.593 -2.551
S 0.193 5.070 -2.564
H 1.187 -2.721 1.336
H -0.124 -1.880 2.160
H 1.502 -1.200 2.175
H 1.302 -0.789 -0.349
H -1.565 -1.849 0.084
H -0.890 -1.140 -1.455
H -1.075 0.280 1.295
H 0.161 1.202 -1.424

Product (Å), -19 kJ/mol from the start
C 0.715 -1.523 1.628
C 0.444 -0.886 0.295
C -0.865 -1.078 -0.380
C -0.538 0.272 0.241
C -0.242 1.368 -0.667
N -0.546 2.584 -0.407
N 0.623 3.144 -2.844
S -0.066 3.707 -1.672
H 1.111 -2.531 1.502
H -0.202 -1.595 2.211
H 1.437 -0.943 2.201
H 1.300 -0.782 -0.359
H -1.618 -1.662 0.129
H -0.893 -1.125 -1.458
H -1.039 0.541 1.160
H 0.268 1.115 -1.608

Bond lengths, start to saddle to product (Å; atoms in order): N6–N7 1.40, 2.89, 2.76; N6–S8 2.50, 3.66, 1.76


CP(C)[C@@H]1[C@@H]2[C@H](C(N)=O)[C@@H]21 → CP(C)[C@@H]1C[C@@H]1[C@H]1OC1=N

Start (Å)
C -1.296 1.218 -0.382
C -1.521 0.219 -1.450
C -1.910 -0.117 -0.043
C -0.690 0.367 0.690
C -0.378 -0.426 -2.205
N -0.532 -1.764 -2.415
O 0.537 0.223 -2.671
P 0.972 -0.433 0.574
C 1.173 -0.786 2.369
C 1.990 1.084 0.436
H -1.755 2.183 -0.271
H -2.353 0.433 -2.114
H -2.899 -0.281 0.347
H -0.907 0.739 1.691
H 0.270 -2.246 -2.780
H -1.107 -2.270 -1.766
H 2.179 -1.162 2.552
H 1.011 0.103 2.980
H 0.467 -1.559 2.671
H 1.849 1.496 -0.562
H 1.715 1.832 1.182
H 3.042 0.828 0.558

Saddle point (Å), 193 kJ/mol above the start
C -1.211 1.069 -0.213
C -1.360 0.587 -1.529
C -1.872 -0.429 -0.252
C -0.737 0.045 0.711
C -0.315 -0.200 -2.335
N -0.432 -1.490 -2.147
O 0.427 0.529 -3.011
P 0.943 -0.773 0.662
C 1.237 -0.684 2.478
C 1.920 0.693 0.140
H -1.859 1.859 0.143
H -2.105 1.092 -2.132
H -2.900 -0.424 0.076
H -1.071 0.240 1.725
H 0.278 -2.019 -2.638
H -1.416 -1.284 -0.928
H 2.265 -0.989 2.670
H 1.083 0.313 2.894
H 0.583 -1.394 2.986
H 1.731 0.908 -0.912
H 1.685 1.572 0.744
H 2.978 0.460 0.257

Product (Å), 72 kJ/mol from the start
C -1.524 0.804 -0.547
C -1.222 0.507 -1.967
C -1.949 -0.312 0.374
C -0.644 0.394 0.615
C -0.470 -0.616 -2.438
N -0.386 -1.831 -2.717
O 0.239 0.530 -2.425
P 0.940 -0.498 0.456
C 1.094 -0.990 2.219
C 2.078 0.942 0.455
H -2.028 1.751 -0.407
H -1.851 1.013 -2.688
H -2.771 -0.132 1.049
H -0.660 1.123 1.420
H 0.553 -2.065 -3.032
H -1.890 -1.309 -0.042
H 2.084 -1.416 2.387
H 0.956 -0.145 2.896
H 0.355 -1.756 2.449
H 1.986 1.466 -0.494
H 1.862 1.632 1.274
H 3.104 0.589 0.555

Changing bonds at start, saddle and product (Å; atoms numbered as listed): C2–C3 1.50, 1.71, 2.58; N6–H16 1.00, 1.58, 3.11; C2–O7 2.39, 2.32, 1.53; C3–H16 2.87, 1.18, 1.08


C#CO/C(C)=N\O → C=C=O.CC#[N+][O-] (loss of ketene)

Start (Å)
C 0.085 -2.656 -0.510
C 0.149 -1.476 -0.731
O 0.207 -0.199 -1.003
C -0.077 0.695 0.047
C 0.930 1.779 0.147
N -1.101 0.658 0.794
O -2.044 -0.333 0.608
H 0.048 -3.697 -0.315
H 1.913 1.361 0.364
H 0.992 2.311 -0.801
H 0.641 2.466 0.934
H -1.664 -1.057 0.087

Saddle point (Å), 135 kJ/mol above the start
C -0.271 -2.367 -0.495
C 0.197 -1.346 -1.039
O 0.454 -0.203 -1.428
C -0.137 0.828 0.258
C 0.925 1.828 0.262
N -1.096 0.335 0.729
O -1.989 -0.622 0.657
H -0.104 -3.395 -0.271
H 1.876 1.330 0.430
H 0.948 2.319 -0.705
H 0.728 2.545 1.055
H -1.451 -1.400 0.169

Product (Å), -80 kJ/mol from the start
C -0.149 -2.327 -0.668
C 0.443 -1.333 -1.281
O 0.966 -0.439 -1.814
C -0.466 1.091 0.719
C 0.704 1.927 0.464
N -1.356 0.365 0.860
O -2.293 -0.398 1.010
H 0.285 -3.310 -0.725
H 1.611 1.344 0.606
H 0.684 2.287 -0.562
H 0.716 2.777 1.141
H -1.063 -2.132 -0.127

Bond lengths, start to saddle to product (Å; atoms in order): O3–C4 1.41, 2.06, 3.29; O7–H12 0.97, 1.06, 2.41; C1–H12 2.44, 1.66, 1.08